Calculated reaction energies (electronic energies, gas phase; relative to separate molecules; products in contact)

From C=C1SC(C)S1.COCC(=O)F

| product | reaction energy (eV) | kind |
|---|---|---|
| COCC(=O)C[C-]1SC(C)[S+]1F | +0.86 ± 0.04 |  |
| CO/C=C(/F)O[C@@]1(C)S[C@H](C)S1 | +0.46 ± 0.04 | addition |
| COCC(=O)[C@@]1(CF)S[C@H](C)S1 | -0.12 ± 0.04 |  |
| C=CSC(C)[S-].C=[O+]CC(=O)F | +2.50 ± 0.09 |  |